Lowest calculated barriers found (gas phase, electronic energies; relative to separate molecules; ±6 kJ/mol)

From CC(=O)Cc1ccco1.O=[O+][O-]
* CC(=O)C[C@@]12OC=C[C@@H]1OOO2, barrier 13 kJ/mol, ΔE = -201 kJ/mol  ([3+2] cycloaddition)

* * *

From Nc1ccc(-c2ccco2)cc1.O=[O+][O-]
* Nc1ccc(C2=C[C@@H]3OOO[C@@H]3O2)cc1, barrier 5 kJ/mol, ΔE = -202 kJ/mol  ([3+2] cycloaddition)
* Nc1ccc(-c2ccco2)c(OOO)c1, barrier 136 kJ/mol, ΔE = -184 kJ/mol  (addition)